Calculated reaction energies (gas phase, no zero-point energy; products apart; ±0.6 kcal/mol)

From C[C@H](OCO)[C@@H]1CN1N

| product | reaction energy (kcal/mol) |
|---|---|
| C=O.C[C@H](O)[C@@H]1CN1N | +19 |
| C/C(=N/N)C(C)OCO | -21 |
| CC(OCO)[C-]1CN1[NH3+] | +70 |
| CC(CCN=N)OCO | -10 |
| C=CC1CN1N.OCO | +23 |